Loss of ethanol, calculated (gas phase, no zero-point energy; products apart; closed-shell steps only; machine-learned potential, ±0.5 kcal/mol)

(reaction energy, barrier; kcal/mol)
CCOC(O)CC(O)O → CCO.O=CCC(O)O: 15, 45
CC/C(P)=C(\OC)SCCO → CCC(=P)C(=S)OC.CCO: 6, 56
CCOC(C)C(C)(C)C → C=CC(C)(C)C.CCO: 18, 68
CCOC(O)CC(O)O → CCO.O/C=C\C(O)O: 21, 75
CC(O)(CO)CCO → CC(=O)CO.CCO: 12, 88